Easiest reactions found, calculated (electronic energies, gas phase; reactants and products apart)

From C=C(S)CC.OCC(=S)C=S
* CCC(=S)CSCC(=S)CO, Ea = 26 ± 3 kJ/mol, energy change -109 ± 3 kJ/mol  (addition)
* CCC(=S)CC(S)(C=S)CO, Ea = 40 ± 3 kJ/mol, energy change -88 ± 3 kJ/mol  (addition)
* C/C=C(/S)CSCC(=S)CO, Ea = 43 ± 3 kJ/mol, energy change -101 ± 3 kJ/mol  (addition)
* C=C(CC)SC(S)(C=S)CO, Ea = 85 ± 3 kJ/mol, energy change -66 ± 3 kJ/mol  (addition)

* * *

From CCC(=N)/N=N\C
* C=N/N=C(\N)CC, Ea = 125 ± 2 kJ/mol, energy change -88 ± 2 kJ/mol  ([1,5] hydrogen shift)
* C=NN=C=N.CC, Ea = 328 ± 9 kJ/mol, energy change 55 ± 2 kJ/mol  (loss of ethane)